Computed reactions, easiest found (gas phase, no zero-point energy; reactants and products apart)

Reactions of CC(=O)OCC(CO)OC(C)=O
* CC(=O)OC[C@@H]1CO[C@@](C)(O)O1, barrier 45.5 ± 0.5 kcal/mol, reaction energy 6.6 ± 0.5 kcal/mol
* C=C(CO)OC(C)=O.CC(=O)O, barrier 55.6 ± 0.5 kcal/mol, reaction energy 16.2 ± 0.5 kcal/mol
* CC(=O)O.CC(=O)O/C=C\CO, barrier 58.6 ± 0.5 kcal/mol, reaction energy 17.6 ± 0.5 kcal/mol
* CC(=O)O.CC(=O)O/C=C/CO, barrier 71.5 ± 0.5 kcal/mol, reaction energy 17.1 ± 0.5 kcal/mol
* C=C(O)OC(CO)COC(C)=O, barrier 75.2 ± 0.5 kcal/mol, reaction energy 28.4 ± 0.5 kcal/mol
* CC(=O)O.CC(=O)OC/C=C/O, barrier 75.3 ± 0.5 kcal/mol, reaction energy 12.8 ± 0.5 kcal/mol
* C=C=O.CC(=O)OCC(O)CO, barrier 76.7 ± 0.5 kcal/mol, reaction energy 38.8 ± 0.5 kcal/mol
* C=C=O.CC(=O)OC(CO)CO, barrier 77.1 ± 0.5 kcal/mol, reaction energy 39.2 ± 0.5 kcal/mol

Reactions of CC(=O)OC(C)CO
* C[C@@H]1CO[C@@](C)(O)O1, barrier 44.1 ± 0.3 kcal/mol, reaction energy 6.6 ± 0.3 kcal/mol
* C[C@@H]1CO[C@](C)(O)O1, barrier 47.3 ± 0.3 kcal/mol, reaction energy 6.7 ± 0.3 kcal/mol
* C=CCO.CC(=O)O, barrier 49.4 ± 0.3 kcal/mol, reaction energy 19.8 ± 0.3 kcal/mol
* C/C=C\O.CC(=O)O, barrier 53.6 ± 0.3 kcal/mol, reaction energy 14.1 ± 0.3 kcal/mol
* C/C=C/O.CC(=O)O, barrier 53.9 ± 0.3 kcal/mol, reaction energy 14.3 ± 0.3 kcal/mol
* CC(=O)OCC(C)O, barrier 58.4 ± 0.3 kcal/mol, reaction energy -0.2 ± 0.3 kcal/mol
* CC(=O)O.CCC=O, barrier 61.3 ± 0.3 kcal/mol, reaction energy 5.6 ± 0.3 kcal/mol
* C=C(C)OC(C)=O.O, barrier 72.9 ± 0.3 kcal/mol, reaction energy 13.6 ± 0.3 kcal/mol
* C=C(O)OC(C)CO, barrier 75.4 ± 0.3 kcal/mol, reaction energy 28.4 ± 0.3 kcal/mol
* C=C=O.CC(O)CO, barrier 77.7 ± 0.3 kcal/mol, reaction energy 39.8 ± 0.3 kcal/mol
* C=O.CCOC(C)=O, barrier 86.7 ± 0.3 kcal/mol, reaction energy 21.8 ± 0.3 kcal/mol
* C.CC1COC(=O)O1, barrier 87.3 ± 0.3 kcal/mol, reaction energy 2.9 ± 0.3 kcal/mol

Reactions of CC=C=C=NC.COC1=NOC1
* C/C=C(/C#[N+]C)C1(OC)CO[N-]1, barrier 26.4 ± 0.9 kcal/mol, reaction energy 11.8 ± 2.2 kcal/mol

Reactions of ON[C@]1(O)[C@@H]2C(=S)[C@@H]21
* ON/C(O)=C\C=C=S, barrier 18.4 ± 0.6 kcal/mol, reaction energy -22.4 ± 0.6 kcal/mol